Ring opening, calculated (gas phase, electronic energies)

barrier, reaction energy in eV
OCN(O)C1=CC/C1=C\Cl → C=CC(=C=CCl)N(O)CO: 1.94 ± 0.03, +0.40 ± 0.03
CC1=NCC1CF → C=N/C(C)=C/CF: 1.54 ± 0.02, +0.02 ± 0.02
C=CCC1=CNO1 → C=CCC(=O)C=N: 0.79 ± 0.02, -2.57 ± 0.02
C=C[C@]1(N=N)C[C@@]2(Br)C=C[C@H]21 → C=CC1(N=N)C=CC=C(Br)C1: 1.72 ± 0.09, -1.42 ± 0.03
C[C@]1(CF)[C@@H](N)N1CF → C/C(CF)=[N+](\[CH-]N)CF: 2.27 ± 0.03, +1.24 ± 0.03
ClC1=C=NC=CC1Cl → ClC#C/N=C\C=C\Cl: 1.34 ± 0.03, -0.03 ± 0.02
ClCC1=CC(Br)N1 → N=C(/C=C/Br)CCl: 1.16 ± 0.02, -0.71 ± 0.02
C=C1NC(C)=C1O → C=C=C(O)C(C)=N: 1.45 ± 0.02, -0.31 ± 0.02
O=C1N=CC1O → O=C=N/C=C\O: 1.48 ± 0.02, -1.16 ± 0.02
CCC1=C[C@H](C)[C@H]1OC → C/C=C/C(=C/OC)CC: 1.21 ± 0.02, -0.45 ± 0.02
CC1(F)CC=C1CBr → C=C/C(CBr)=C(\C)F: 1.50 ± 0.02, -0.31 ± 0.02
CC1(C(=S)Cl)C=CO1 → C/C(=C\C=O)C(=S)Cl: 1.20 ± 0.02, -1.12 ± 0.03